Computed reactions and their energies (electronic energies, gas phase; products apart; machine-learned potential, ±3 kJ/mol)

From CO[Si@H]1CON[C@]1(N)O
  C=O.C[O+]=[SiH-].N=C(N)O   ΔE = 70 kJ/mol
  CO[SiH]1CONC1=O.N   ΔE = 18 kJ/mol
  CO[SiH](CON)C(N)=O   ΔE = -44 kJ/mol
  CO[Si@H]1CO[N-][C@]1([NH3+])O   ΔE = 175 kJ/mol
  CO[SiH](CON)C(=N)O   ΔE = 6 kJ/mol

* * *

From N[C@]12C[C@H]1[C@H](F)C=NO2
  C#N.NC(=O)C/C=C/F   ΔE = -173 kJ/mol
  N=C1C[C@H]1[C@H](F)/C=N\O   ΔE = 81 kJ/mol
  NC1=C[C@H]1[C@H](F)/C=N\O   ΔE = 121 kJ/mol
  N=C1C[C@H]1[C@H](F)CN=O   ΔE = 135 kJ/mol
  NC1=C[C@H]1[C@H](F)CN=O   ΔE = 181 kJ/mol
  F.NC12CC1=CC=NO2   ΔE = 136 kJ/mol
  NC1=CC1.O=N/C=C/F   ΔE = 297 kJ/mol